Lowest calculated barriers found (gas phase, electronic energies; reactants and products apart)

reaction, barrier, reaction energy (kJ/mol)
CCO[C@H](O)[C@@H](C)O -> CC(O)C=O.CCO | 192 ± 1 | 64 ± 1
CCO[C@H](O)[C@@H](C)O -> C.CCOC(O)C=O | 381 ± 1 | 67 ± 1
CNC#CO.N#CON1CC1 -> CNC(=C=O)C(=N)ON1CC1 | 22 ± 3 | -259 ± 3
CNC#CO.N#CON1CC1 -> CNC#COC(=N)ON1CC1 | 143 ± 3 | -98 ± 3
CNC#CO.N#CON1CC1 -> CNC=C=O.N#CON1CC1 | 173 ± 3 | -119 ± 3
NCC(O)CN(O)S -> NCC(O)CN=S.O | 178 ± 2 | -33 ± 9
NCC(O)CN(O)S -> NCC(O)CN=O.S | 232 ± 9 | 66 ± 2
NCC(O)CN(O)S -> NC[C-](O)C[NH+](O)S | 311 ± 2 | 299 ± 3
NCC(O)CN(O)S -> CN(O)S.NCC=O | 408 ± 2 | 79 ± 2